Calculated relative energies of isomers, kJ/mol (gas phase, no zero-point energy; best shapes found; from a machine-learned potential, ±2 kJ/mol)

N#CC(O)CCF  0
N/C(C=O)=C/CF  26
C=CC(O)C(=N)F  31
N=C1[C@@H](O)[C@@H]1CF  169

C=N/C(C)=C(\Br)CC  0
C=NC(C)C(=C)CBr  4
C=C[C@@H](Br)[C@@H](C)N=C  11
C=NC(C)/C(Br)=C\C  14
C=NC(C)C1(Br)CC1  34